Lowest calculated barriers found (gas phase, no zero-point energy; products apart; closed-shell steps only)

reaction, barrier, reaction energy (kJ/mol)
C=CCPNO >> CC1CP1NO  206 ± 2  -8 ± 2
C=CCPNO >> C=CC[PH](=N)O  207 ± 9  -226 ± 2
C=CCPNO >> C=CCP[NH2+][O-]  213 ± 2  92 ± 2
C=CCPNO >> C=CCP=N.O  218 ± 2  -95 ± 2
C=CCPNO >> CC1CPNO1  233 ± 2  -59 ± 2
C=CCPNO >> ONP1CCC1  235 ± 2  -17 ± 2
C=CCPNO >> C1CONPC1  299 ± 2  -29 ± 2
CCC1(C)CCCSS1 >> C=CCC(C)(CC)[SH]=S  231 ± 3  156 ± 3
CCC1(C)CCCSS1 >> CCC1(C)CCCS1=S  241 ± 9  59 ± 3
CCC1(C)CCCSS1 >> C/C=C(\C)CCCSS  276 ± 9  82 ± 3
CCC1(C)CCCSS1 >> CC[C@@]1(C)CC[C@H](S)S1  369 ± 3  26 ± 3
C/C=C\NCN(C)N >> CCC1NCN(C)N1  270 ± 2  -49 ± 2
C=C[CH+]CCOC >> C/C=C\C/C=[O+]\C  70 ± 1  -73 ± 1
C=C[CH+]CCOC >> C=C=CCC[OH+]C  83 ± 1  6 ± 1
C=C[CH+]CCOC >> C/[O+]=C\CC1CC1  204 ± 1  -39 ± 1